Calculated reactions, lowest barriers found (gas phase, no zero-point energy; reactants and products apart; closed-shell steps only; ±2 kJ/mol)

Start: C=CO.OCC(F)F
  CC(O)OCC(F)F   ΔE = -92 kJ/mol, activation energy 186 kJ/mol
  OCCOCC(F)F   ΔE = -44 kJ/mol, activation energy 260 kJ/mol
  C=CC(O)C(F)F.O   ΔE = -41 kJ/mol, activation energy 405 kJ/mol
  OCC(F)(F)C[CH-][OH2+]   ΔE = 235 kJ/mol, activation energy 439 kJ/mol

Start: N#CCCO.NN
  N=C(CCO)NN   ΔE = -65 kJ/mol, activation energy 212 kJ/mol